Calculated reactions, lowest barriers found (gas phase, electronic energies; reactants and products apart; closed-shell steps only)

{
  "reactant": "C/C=C/[C@@H]1C[C@H](CC)O1",
  "reactions_kcal_mol": [
    {
      "product": "C/C=C/C=O.C=CCC",
      "barrier": 59.2,
      "reaction_energy": 5.5,
      "error": 0.4,
      "type": "retro-[2+2] cycloaddition"
    }
  ]
}

---

{
  "reactant": "C=C1CNC1=C.S=C=CN1CO1",
  "reactions_kcal_mol": [
    {
      "product": "C=C1C[NH+]=C1CC(=S)/C=N/C[O-]",
      "barrier": 0.1,
      "reaction_energy": -30.5,
      "error": 0.9
    },
    {
      "product": "C(=C1\\CC2=C(CS1)NC2)/N1CO1",
      "barrier": 10.4,
      "reaction_energy": -42.6,
      "error": 0.9,
      "type": "[4+2] cycloaddition"
    },
    {
      "product": "C=C1CNC12CC(=S)C=NCO2",
      "barrier": 11.9,
      "reaction_energy": -88.1,
      "error": 2.2
    },
    {
      "product": "C=C1CN=C1CC(C=S)N1CO1",
      "barrier": 29.5,
      "reaction_energy": -36.0,
      "error": 2.2,
      "type": "addition"
    }
  ]
}

---

{
  "reactant": "COCOC#CO",
  "reactions_kcal_mol": [
    {
      "product": "COCC(O)=C=O",
      "barrier": 42.7,
      "reaction_energy": -37.2,
      "error": 0.3,
      "type": "[1,3] shift of a group"
    },
    {
      "product": "O[C]C1COCO1",
      "barrier": 51.9,
      "reaction_energy": -10.9,
      "error": 0.3
    },
    {
      "product": "C=O.CC(O)=C=O",
      "barrier": 69.6,
      "reaction_energy": -27.5,
      "error": 0.4,
      "type": "loss of formaldehyde"
    }
  ]
}

---

{
  "reactant": "O=C1CSOO1",
  "reactions_kcal_mol": [
    {
      "product": "C=S=O.O=C=O",
      "barrier": 2.7,
      "reaction_energy": -64.7,
      "error": 0.4,
      "type": "retro-[3+2] cycloaddition"
    }
  ]
}

---

{
  "reactant": "CCCC(C)ON",
  "reactions_kcal_mol": [
    {
      "product": "C=CCCC.NO",
      "barrier": 66.8,
      "reaction_energy": 19.5,
      "error": 0.5
    },
    {
      "product": "C/C=C\\CC.NO",
      "barrier": 67.4,
      "reaction_energy": 18.5,
      "error": 0.5
    }
  ]
}

---

{
  "reactant": "O=C1OC2=NCC1CC2",
  "reactions_kcal_mol": [
    {
      "product": "O=C([O-])C1CCC#[N+]C1",
      "barrier": 23.4,
      "reaction_energy": 20.9,
      "error": 0.6,
      "type": "ring opening"
    },
    {
      "product": "C=NC(=O)CCC=C=O",
      "barrier": 36.7,
      "reaction_energy": -11.8,
      "error": 0.6
    },
    {
      "product": "O=C1OC2=CCC1CN2",
      "barrier": 56.8,
      "reaction_energy": 19.6,
      "error": 0.6,
      "type": "[1,3] hydrogen shift"
    }
  ]
}